Calculated barriers (electronic energies, gas phase; relative to separate molecules; closed-shell steps only)

reaction, barrier (kcal/mol)
C/C(F)=C(\Br)C(N)=O -> C/C(F)=C(\Br)C(=N)O | 46.3 ± 0.6
C/C(F)=C(\Br)C(N)=O -> CC1(F)OC(N)=C1Br | 50.3 ± 0.6
C/C(F)=C(\Br)C(N)=O -> CC(N)(F)C(Br)=C=O | 54.3 ± 0.6
C/C(F)=C(\Br)C(N)=O -> C=C=C(Br)C(N)=O.F | 71.1 ± 0.6
C/C(F)=C(\Br)C(N)=O -> C/C(F)=C\Br.N=C=O | 74.3 ± 0.6
C/C(F)=C(\Br)C(N)=O -> C=C(F)C(Br)=C=O.N | 84.4 ± 0.6
C/C(F)=C(\Br)C(N)=O -> C/C(F)=C(/N)C(=O)Br | 90.9 ± 0.6
CBC1(CC)[BH2-][SH+]1 -> CBC(BS)CC | 25.4 ± 0.5
CBC1(CC)[BH2-][SH+]1 -> BC(C)(BS)CC | 27.5 ± 0.5
CBC1(CC)[BH2-][SH+]1 -> BC.C/C=C1/[BH2-][SH+]1 | 39.3 ± 0.5
BC(=N)C(C)CBr -> C/C=C\Br.[BH3-]C#[NH+] | 60.4 ± 0.6
BC(=N)C(C)CBr -> CC(CBr)C1=[BH-][NH2+]1 | 64.4 ± 0.5
BC(=N)C(C)CBr -> BC#N.CCCBr | 95.9 ± 0.5
C#CN1C2=CC21.O=C=C[SiH3] -> O=C1C2=C[C@@H]2N=C=C[C@H]1[SiH3] | 25.5 ± 0.7
CCCN[C@@H](O)[C@H](C)NO -> CC(C=O)NO.CCCN | 46.4 ± 0.7
CCCN[C@@H](O)[C@H](C)NO -> CCC/N=C/C(C)NO.O | 57.8 ± 0.7
CCCN[C@@H](O)[C@H](C)NO -> CCCNC(O)C(C)=N.O | 64.3 ± 0.7
CCCN[C@@H](O)[C@H](C)NO -> CCCNC(O)/C=N/C.O | 64.4 ± 2.1
CCCN[C@@H](O)[C@H](C)NO -> C/C(=C\O)NO.CCCN | 74.6 ± 0.7
CCCN[C@@H](O)[C@H](C)NO -> CCCN[C@@H](O)N[C@H](C)O | 80.4 ± 2.2
CCC1=C(O)CC=CC1CCl -> CCC1=C(CCl)C[C@@H]2C[C@]12O | 67.2 ± 0.8
CCC1=C(O)CC=CC1CCl -> C/C=C1\[C@@H](CCl)C[C@H]2C[C@@]12O | 87.3 ± 0.8
CCC1=C(O)CC=CC1CCl -> CC[C@@]12C(=O)CC[C@@H]1[C@@H]2CCl | 87.9 ± 0.8
CCC1=C(O)CC=CC1CCl -> C/C=C\C(CCl)C(=C=O)CC | 93.7 ± 0.8
C#CC1(F)CNN1 -> C#C[C-]1CN=[NH+]1.F | 41.5 ± 0.5
C#CC1(F)CNN1 -> C#CC1=NNC1.F | 48.4 ± 0.5
C#CC1(F)CNN1 -> FC12[C-]=C[NH+]1NC2 | 55.8 ± 0.5
C#CC1(F)CNN1 -> C=C1N2NCC12F | 87.5 ± 0.5
C=C(NC)/C(N)=C\N -> CN/C(C)=C(\N)C=N | 24.0 ± 0.6
C=C(NC)/C(N)=C\N -> CNC1=C(N)C(N)C1 | 50.4 ± 0.6
C=C(NC)/C(N)=C\N -> C/N=C(C)\C(N)=C/N | 61.4 ± 0.6